Computed reactant, transition state and product (electronic energies, gas phase; from a machine-learned potential, ±1.3 kcal/mol)

O=C[C@H]1NO[C@@H]1Cl → N=CC=O.O=CCl (retro-[2+2] cycloaddition)

11
reactant, positions in Å
O -0.75 1.22 -1.91
C 0.20 0.59 -1.51
C 0.11 -0.35 -0.33
N 1.29 -0.16 0.57
O 0.41 0.60 1.49
C -0.75 0.17 0.81
Cl -1.61 -1.13 1.68
H 1.19 0.65 -1.98
H -0.07 -1.37 -0.66
H 1.46 -1.03 1.07
H -1.46 0.96 0.62

11
transition state, 36.7 kcal/mol above the reactant
O -0.55 1.45 -1.70
C 0.32 0.68 -1.40
C 0.17 -0.36 -0.30
N 1.46 -0.60 0.31
O 0.03 0.97 1.52
C -0.76 0.16 0.78
Cl -1.44 -1.23 1.73
H 1.29 0.65 -1.92
H -0.19 -1.27 -0.78
H 1.29 -1.04 1.22
H -1.61 0.72 0.39

11
product, -41.1 kcal/mol relative to the reactant
O -0.49 1.00 -1.15
C 0.59 0.48 -1.32
C 1.19 -0.46 -0.34
N 2.32 -0.96 -0.64
O -1.19 0.89 2.09
C -1.96 0.59 1.25
Cl -2.45 -1.09 0.95
H 1.20 0.67 -2.21
H 0.62 -0.66 0.57
H 2.65 -1.59 0.09
H -2.47 1.26 0.56

Bond lengths, start to saddle to product (Å; atoms in order): C3–C6 1.51, 1.52, 3.68; N4–O5 1.48, 2.45, 4.82